Calculated relative energies of isomers, kcal/mol (gas phase, electronic energies; best shapes found)

C#C/N=C(/CC)C(=C)C  0.0
CCC1=C(C)CC=C=N1  1.8 ± 0.6
CCC1=NC=C2CC21C  2.2 ± 0.6
CCC1=N[C]C=CC1C  10.5 ± 0.6
CCC1=NC#CCC1C  24.5 ± 0.7
CCC1=NC2=CCC21C  29.5 ± 0.6

N#C[C@H]1C[C@H]1[C@@H]1CS1  0.0
N#CCC/C=C1\CS1  1.3 ± 0.6
CC(=S)/C=C/C=C=N  8.3 ± 0.6
N=C=CC/C=C1\CS1  28.4 ± 0.6
[NH+]#CC1CC=C([S-])C1  40.0 ± 2.1